Calculated reactions, lowest barriers found (electronic energies, gas phase; reactants and products apart; closed-shell steps only)

O=C(COS(=O)(=O)O)OCc1ccccc1

| product | reaction energy (kcal/mol) | barrier (kcal/mol) |
|---|---|---|
| O=S1(=O)OCC(O)(OCc2ccccc2)O1 | +15.0 ± 1.1 | 22.0 ± 1.1 |

---

O=C(CCF)OC[N+](=O)[O-]

| product | reaction energy (kcal/mol) | barrier (kcal/mol) |
|---|---|---|
| C=O.O=NOC(=O)CCF | +21.2 ± 0.7 | 48.7 ± 0.7 |
| O=NOCOC(=O)CCF | -1.4 ± 0.7 | 63.8 ± 0.7 |
| C=O.O=C=CCF.O=NO | +51.5 ± 0.7 | 64.7 ± 0.7 |
| O=C(CCF)O/C=[N+](\[O-])O | +18.6 ± 0.7 | 67.2 ± 0.7 |

---

CNC(CN)ON

| product | reaction energy (kcal/mol) | barrier (kcal/mol) |
|---|---|---|
| CN/C=C\N.NO | +17.1 ± 0.5 | 53.5 ± 0.5 |
| C/N=C/CN.NO | +15.1 ± 0.5 | 63.0 ± 0.5 |
| CN.N/C=C/ON | +24.6 ± 0.5 | 72.8 ± 0.5 |
| CN[C-](C[NH3+])ON | +69.2 ± 0.5 | 78.6 ± 0.5 |
| C=N.CNCON | +24.6 ± 0.5 | 104.5 ± 0.5 |

---

COC(=O)COC(=O)COO

| product | reaction energy (kcal/mol) | barrier (kcal/mol) |
|---|---|---|
| COC(=O)COC1(O)COO1 | +22.3 ± 0.4 | 51.9 ± 0.5 |
| COC1(O)CO/C(=C/OO)O1 | +34.2 ± 0.5 | 62.8 ± 0.5 |
| CO.O=C=COC(=O)COO | +52.9 ± 0.4 | 82.3 ± 0.5 |
| C=O.O=CCOC(=O)COO | +39.4 ± 0.5 | 88.3 ± 0.5 |

---

O=C(CS)OCS

| product | reaction energy (kcal/mol) | barrier (kcal/mol) |
|---|---|---|
| C=S.O=C(O)CS | +18.4 ± 0.5 | 29.4 ± 0.5 |
| OC1(OCS)CS1 | +26.2 ± 0.5 | 40.5 ± 0.5 |
| O=C1CS1.OCS | +37.0 ± 0.5 | 50.5 ± 0.5 |
| OC1(CS)OCS1 | +19.7 ± 0.5 | 50.6 ± 0.5 |
| O/C(=C\S)OCS | +22.5 ± 0.5 | 74.3 ± 0.5 |

---

C[C@H]1S[C@]1(C)F

| product | reaction energy (kcal/mol) | barrier (kcal/mol) |
|---|---|---|
| C/C(F)=C(\C)S | +1.5 ± 0.4 | 56.1 ± 2.1 |
| CC(C)(F)C=S | +1.2 ± 0.4 | 56.8 ± 0.4 |
| C=C(F)C(C)S | +5.0 ± 0.4 | 58.2 ± 0.4 |
| CC(=S)C(C)F | -0.2 ± 0.4 | 59.0 ± 0.4 |
| C=CC(C)(F)S | +4.4 ± 0.4 | 62.4 ± 0.4 |
| C=C1SC1C.F | +21.8 ± 0.4 | 64.5 ± 0.4 |

---

CCOC#C/C=C(\O)S

| product | reaction energy (kcal/mol) | barrier (kcal/mol) |
|---|---|---|
| CCOC=C=CC(=O)S | -18.8 ± 0.6 | 30.3 ± 0.7 |
| C=C.O=C=C/C=C(\O)S | -8.9 ± 0.6 | 33.8 ± 0.6 |
| CCOC#CC=C=S.O | +20.8 ± 0.6 | 45.1 ± 0.6 |
| CCOC#CC=C=O.S | +18.3 ± 0.6 | 54.8 ± 0.6 |
| OC1(S)C=C=COCC1 | -3.5 ± 0.6 | 121.3 ± 0.6 |

---

CC(=O)OCCCO.[SiH4]

| product | reaction energy (kcal/mol) | barrier (kcal/mol) |
|---|---|---|
| CC(O[SiH3])OCCCO | -22.3 ± 0.6 | 40.6 ± 0.7 |
| CC=O.OCCCO[SiH3] | -11.5 ± 0.6 | 47.5 ± 0.7 |
| CC(=O)O[SiH3].CCCO | -36.0 ± 0.6 | 73.8 ± 0.6 |
| O=C(C[SiH3])OCCCO.[H][H] | +7.0 ± 0.6 | 79.8 ± 0.7 |

---

O=C(Cc1ccc(C(F)(F)F)cc1)OCF

| product | reaction energy (kcal/mol) | barrier (kcal/mol) |
|---|---|---|
| O=CF.O[C]Cc1ccc(C(F)(F)F)cc1 | +69.0 ± 1.1 | 100.4 ± 1.1 |

---

COC(=O)CC=O.Cl

| product | reaction energy (kcal/mol) | barrier (kcal/mol) |
|---|---|---|
| COC(O)(Cl)CC=O | +2.1 ± 0.6 | 21.3 ± 0.6 |
| COC(=O)CC(O)Cl | -15.2 ± 0.6 | 24.4 ± 0.6 |
| CO.O=CCC(=O)Cl | +14.9 ± 0.6 | 33.5 ± 0.6 |

---

C=CCC(=O)OCN

| product | reaction energy (kcal/mol) | barrier (kcal/mol) |
|---|---|---|
| C=CCC(=O)O.C=N | +19.3 ± 0.6 | 28.6 ± 0.6 |
| C=CCC(N)=O.C=O | +17.9 ± 0.6 | 52.8 ± 0.6 |
| C=CCC1(O)NCO1 | +27.9 ± 0.6 | 67.7 ± 0.6 |
| C=C/C=C(\O)OCN | +24.1 ± 0.6 | 74.5 ± 0.6 |

---

C1=CCC=C1.COCOC(C)=O

| product | reaction energy (kcal/mol) | barrier (kcal/mol) |
|---|---|---|
| CO[C@H](OC(C)=O)[C@H]1C=CCC1 | -23.8 ± 0.5 | 55.7 ± 0.5 |
| CC(=O)OCOCC1C=CCC1 | -21.0 ± 0.5 | 57.2 ± 0.5 |
| CO[C@H](OC(C)=O)[C@@H]1C=CCC1 | -24.1 ± 0.5 | 57.3 ± 0.5 |
| COC(OC(C)=O)C1CC=CC1 | -24.1 ± 0.5 | 89.2 ± 0.7 |
| COCO[C@](C)(O)[C@@H]1C=C=CC1 | +67.6 ± 2.1 | 102.9 ± 0.6 |